Loss of ethanol: 6 computed examples (gas phase, electronic energies; products apart; closed-shell steps only; from a machine-learned potential, ±0.6 kcal/mol)

(barrier, reaction energy; kcal/mol)
CCOC(S)(S)CS>>CCO.S=C(S)CS  42.2  10.4
CCOC(=O)C(C)(F)S>>CC1(F)SC1=O.CCO  49.2  38.0
CCOC(OC(=O)F)PC>>C/P=C\OC(=O)F.CCO  58.1  20.2
CS/C(=C/N)[C@@H](N)[C@@H](C)O>>CCO.CS/C(C=N)=C/N  73.4  15.1
C=CC/C(=C/C)OCC>>C=CC=C=CC.CCO  75.6  26.5
C/C=C(\OCC)C(C)S>>CC=C=C(C)S.CCO  79.0  28.1